Isomers by computed energy, kcal/mol (gas phase, no zero-point energy; best shapes found; from a machine-learned potential)

isomer,energy
CC(CF)CCC=N,0.0
C[C@@H](C=N)[C@@H](C)CF,0.6 ± 0.6
CC(/C=C/CN)CF,6.9 ± 0.6
C[C@@H](CF)[C@H]1C[C@@H]1N,10.6 ± 0.6

---

isomer,energy
O=C1CCC=CC1Cl,0.0
OC1(Cl)C=CCC=C1,8.9 ± 0.6
OC1CC=CC=C1Cl,9.6 ± 0.6
ClC1=CC=CCCO1,18.3 ± 0.6
Cl[C@@]12C=CCC[C@@H]1O2,21.4 ± 0.6
ClC1=CCCC=CO1,23.7 ± 0.6

---

isomer,energy
C[C@@H]1CO[C@@H](C)C1,0.0
C=C(C)CC(C)O,7.0 ± 0.3
CC1CC(C)(C)O1,10.4 ± 0.3

---

isomer,energy
CNC(NNP)C(C)=N,0.0
C=C(N)C(NC)NNP,0.4 ± 0.6
C=C(N)C(NC)[NH2+]N[PH-],38.6 ± 0.6